Calculated reactions (electronic energies, gas phase; relative to the pair in contact; closed-shell steps only; from a machine-learned potential)

C=CCC1CN1.C=[N+]([O-])[O-]

| product | barrier (kJ/mol) | kind |
|---|---|---|
| C=CCC(=C)[NH-].C[N+](=O)[O-] | 225 ± 3 |  |

---

C=NCSC.C=[N+]([O-])[O-]

| product | barrier (kJ/mol) | kind |
|---|---|---|
| C=NCC[N+](=O)[O-].C[S-] | 49 ± 3 |  |
| C=NC[S-].C=[N+]([O-])OC | 141 ± 3 | substitution at carbon |
| C=NCO[N+](=C)[O-].C[S-] | 167 ± 3 | substitution at carbon |
| C=NCS(C)=O.C=N[O-] | 250 ± 3 | substitution at oxygen |

---

C=[N+]([O-])[O-].COCOCCC#N

| product | barrier (kJ/mol) | kind |
|---|---|---|
| C#N.C=COCOC.C=[N+]([O-])[O-] | 282 ± 4 | loss of hydrogen cyanide |

---

C=C=N.O=P([O-])(O)OCOc1ccccc1

| product | barrier (kJ/mol) | kind |
|---|---|---|
| CC#N.O=P(O)(O)O[CH-]Oc1ccccc1 | 160 ± 5 |  |
| N#CC\C=C/C=C\C=C\OCOP(=O)([O-])O | 524 ± 10 |  |